Calculated relative energies of isomers, kcal/mol (gas phase, no zero-point energy; best shapes found; ±0.5 kcal/mol)

isomer,energy
CC1C(Cl)S1=O,0
CS(=O)/C=C/Cl,2
[CH2-][S+](O)/C=C/Cl,31
C[S+](O)/[C-]=C/Cl,37